Calculated reactions (gas phase, no zero-point energy; products apart; closed-shell steps only; machine-learned potential)

CN/C(=C(/N=[O:2])OP)[CH2:1]C>>CNC(/C(=N\[OH:2])OP)=[CH:1]/C
broken C1–H3; formed O2–H3
ΔE = -19 ± 3 kJ/mol; barrier 90 ± 3 kJ/mol

CC/[C:1](NC)=C(\N=[O:2])O[PH2:3]>>CC[CH:1](NC)C1=N[O:2][PH:3]O1
broken P3–H4; formed C1–H4, O2–P3
ΔE = -157 ± 3 kJ/mol; barrier 230 ± 9 kJ/mol

CC/[C:1](N[CH3:2])=C(\N=[O:3])OP>>CC[C:1]1(/C(=N\[OH:3])OP)N[CH2:2]1
broken C2–H4; formed C1–C2, O3–H4
ΔE = 12 ± 3 kJ/mol; barrier 262 ± 3 kJ/mol

CC/C(=C(\N=O)[O:2][PH2:3])[NH:1]C>>CC/C(C(N=O)=[O:2])=[N:1]\C.[PH3:3]
broken N1–H4, O2–P3; formed P3–H4
ΔE = 134 ± 9 kJ/mol; barrier 268 ± 9 kJ/mol

CN/C(=C(/N=[O:3])OP)[CH2:2][CH3:1]>>CNC(/C(=N\[O:3][CH3:1])OP)=[CH2:2]
broken C1–C2; formed C1–O3
ΔE = 18 ± 3 kJ/mol; barrier 280 ± 3 kJ/mol


C=C1OC=CN=C1C(=[O:1])[SH:2]>>C=C1OC=CN=C1C([OH:1])=[S:2]
broken S2–H3; formed O1–H3
ΔE = 13 ± 3 kJ/mol; barrier 143 ± 3 kJ/mol

C=[C:1]1C(C(=O)S)=NC=C[O:2]1>>C=[C:1]=C(/N=C\C=[O:2])C(=O)S
broken C1–O2
ΔE = 119 ± 3 kJ/mol; barrier 170 ± 3 kJ/mol

C=C1OC=CN=[C:1]1C(=O)[SH:2]>>C=C1[O+]=CC=N[CH:1]1C(=O)[S-:2]
broken S2–H3; formed C1–H3
ΔE = 203 ± 9 kJ/mol; barrier 244 ± 9 kJ/mol

C=C1OC=[CH:1][N:2]=C1C(=O)S>>C=C1OC=[C:1]=[NH+:2]/C1=C(/[O-])S
broken C1–H3; formed N2–H3
ΔE = 222 ± 3 kJ/mol; barrier 400 ± 3 kJ/mol


CC1=N[N:1](C)[CH:2]([NH2:3])CC1>>C/C(CC[CH:2]=[NH:3])=N/[NH:1]C
broken N1–C2, N3–H4; formed N1–H4
ΔE = 71 ± 3 kJ/mol; barrier 238 ± 3 kJ/mol

CC1=N[N:1](C)[CH:2](N)[CH2:3][CH2:4]1>>CC(/N=[N:1]/C)=[CH2:4].N[CH:2]=[CH2:3]
broken N1–C2, C3–C4
ΔE = 172 ± 3 kJ/mol; barrier 265 ± 3 kJ/mol

CC1=[N:1][N:2](C)[CH:3](N)CC1>>CC(CC/[C:3](N)=[N:2]/C)=[NH:1]
broken N1–N2, C3–H4; formed N1–H4
ΔE = -66 ± 3 kJ/mol; barrier 267 ± 9 kJ/mol

CC1=[N:1][N:2]([CH3:3])C(N)CC1>>CC(CCC(N)[N:2]=[CH2:3])=[NH:1]
broken N1–N2, C3–H4; formed N1–H4
ΔE = -1 ± 3 kJ/mol; barrier 312 ± 3 kJ/mol

CC1=N[N:1](C)C(N)[CH2:2]C1>>CC1=N[NH+:1](C)C(N)[CH-:2]C1
broken C2–H3; formed N1–H3
ΔE = 271 ± 3 kJ/mol; barrier 312 ± 3 kJ/mol

CC1=NN(C)[CH:1]([NH2:2])[CH2:3]C1>>C/C(C[CH3:3])=N/N(C)[CH:1]=[NH:2]
broken C1–C3, N2–H4; formed C3–H4
ΔE = 53 ± 3 kJ/mol; barrier 447 ± 3 kJ/mol